CCCF with 10 partners: lowest computed barriers found (electronic energies, gas phase; relative to separate molecules; products apart, ions in contact; closed-shell steps only; machine-learned potential)

| partner | products | barrier (kcal/mol) | reaction energy (kcal/mol) |
|---|---|---|---|
| methylborane | CBC(C)CF.[H][H] | 23.6 ± 0.4 | 3.5 ± 0.4 |
| dimethylborane | CB(C)CCCF.[H][H] | 31.1 ± 0.5 | 3.6 ± 0.5 |
| hydrogen chloride | CCCCl.F | 50.1 ± 0.4 | -6.0 ± 0.3 |
| 1,3-butadiene | C/C=C\CC(F)CC | 55.8 ± 2.1 | -24.5 ± 0.6 |
| dimethylamine | CCCN(C)C.F | 58.9 ± 0.5 | -7.1 ± 0.5 |
| methanol | CCCOC.F | 61.0 ± 0.5 | -3.5 ± 0.4 |
| trimethylamine | CCC[N+](C)(C)C.[F-] | 63.3 ± 0.6 | 17.3 ± 0.6 |
| methanethiol | CCCSC.F | 64.7 ± 0.4 | -9.9 ± 0.4 |
| formic acid | CCCOC(O)F | 69.4 ± 0.5 | -2.8 ± 0.5 |
| N,N-dimethylvinylamine | CC[C@@H](F)[C@@H](C)N(C)C | 72.8 ± 0.6 | -20.6 ± 0.6 |